Computed reactions, easiest found (gas phase, no zero-point energy; reactants and products apart; closed-shell steps only)

product, barrier, reaction energy (kJ/mol)

**CNC(O)(O)CCOC**
CNC(=O)CCOC.O	146 ± 3	-30 ± 3  (loss of water)
CN.COCCC(=O)O	148 ± 3	0 ± 3  (loss of methylamine)
C/N=C(\O)CCOC.O	214 ± 3	41 ± 3  (loss of water)
CCOC.CNC(=O)O	300 ± 3	-46 ± 3
CO.OC1(O)CCCN1	424 ± 3	-7 ± 3  (loss of methanol)

**CON1CSC1C**
C=[N+](OC)C(C)[S-]	174 ± 2	109 ± 2  (ring opening)
COC(C)N1CS1	193 ± 3	-76 ± 2
COCN1SC1C	202 ± 3	-83 ± 2
CC1=NCS1.CO	248 ± 2	-101 ± 2  (loss of methanol)
CC1N=CS1.CO	248 ± 2	-87 ± 2  (loss of methanol)

**C/N=C/SSC.C1=NOC=NS1**
C=N[C@@H](SSC)[C@@H]1NSC=NO1	183 ± 4	-52 ± 4  (addition)
C=NC(SSC)N1CON=CS1	202 ± 4	-25 ± 4  (addition)

**NC1CCSS1.O=C1[C@@H]2[C@H](S)[C@H]12**
O=C=C[C@@H](S)[CH-][NH2+][C@H]1CCSS1	228 ± 9	40 ± 4

**C=C(Cl)C(=O)F.CCC(Cl)=C=O**
CC[C@@]1(Cl)C(=O)C[C@]1(Cl)C(=O)F	86 ± 4	-134 ± 4  ([2+2] cycloaddition)
CCC1(Cl)CC(Cl)=C(F)OC1=O	94 ± 4	-142 ± 4  ([4+2] cycloaddition)
CC/C(Cl)=C1/OCC(Cl)=C(F)O1	127 ± 4	-4 ± 4  ([4+2] cycloaddition)

**CC(N)NC(=O)O**
CC=N.N=C(O)O	158 ± 2	153 ± 2
CC([NH3+])/N=C(\[O-])O	196 ± 2	169 ± 2  ([1,3] hydrogen shift)
CC(N)OC(=N)O	223 ± 2	85 ± 2  ([1,3] shift of a group)
CC(N)N=C(O)O	230 ± 2	71 ± 2  ([1,3] hydrogen shift)
CC(N)N=C=O.O	250 ± 2	99 ± 2  (loss of water)